Computed reactant, transition state and product (gas phase, no zero-point energy; ±0.6 kcal/mol)

C[C@H]1OC[C@H](N)C(=O)[C@@H]1C → C=C(N)C(=O)[C@H](C)[C@@H](C)O

Start (Å)
C 0.9 2.3 0.9
C 0.5 0.9 0.7
O -0.8 0.8 1.3
C -1.3 -0.6 1.3
C -1.5 -1.2 -0.1
N -1.9 -2.6 0.0
C -0.1 -1.0 -0.8
O 0.4 -2.0 -1.3
C 0.5 0.4 -0.7
C 1.8 0.4 -1.4
H 0.3 2.9 0.3
H 0.8 2.6 1.9
H 2.0 2.4 0.6
H 1.1 0.2 1.3
H -2.2 -0.6 1.9
H -0.6 -1.2 1.9
H -2.2 -0.5 -0.6
H -2.8 -2.7 -0.2
H -1.3 -3.1 -0.6
H -0.2 1.0 -1.3
H 2.2 1.4 -1.5
H 1.8 -0.0 -2.4
H 2.6 -0.2 -0.8

Saddle point (Å), 69.5 kcal/mol above the start
C 0.3 2.5 0.4
C 0.4 1.0 0.6
O -1.0 0.6 1.2
C -0.9 -0.8 1.4
C -1.2 -1.3 0.0
N -1.9 -2.5 -0.1
C -0.3 -1.0 -1.0
O -0.2 -1.5 -2.1
C 0.6 0.3 -0.7
C 2.1 -0.1 -0.8
H -0.4 2.8 -0.3
H 0.2 3.0 1.4
H 1.3 2.9 0.0
H 1.1 0.7 1.4
H -1.7 -1.1 2.1
H 0.0 -1.0 1.9
H -1.6 0.3 0.3
H -2.9 -2.4 -0.3
H -1.6 -3.0 -0.9
H 0.4 0.9 -1.5
H 2.7 0.7 -0.7
H 2.3 -0.6 -1.7
H 2.4 -0.8 0.0

Product (Å), +9.9 kcal/mol from the start
C 0.7 2.6 0.6
C -0.1 1.3 0.6
O -1.5 1.5 0.7
C -0.0 -2.0 1.2
C -0.9 -1.8 0.2
N -2.0 -2.6 -0.1
C -0.7 -0.7 -0.8
O -1.4 -0.8 -1.8
C 0.3 0.4 -0.7
C 1.7 0.0 -0.8
H 0.5 3.1 -0.3
H 0.4 3.2 1.5
H 1.8 2.4 0.7
H 0.2 0.7 1.5
H -0.2 -2.8 1.9
H 0.8 -1.4 1.4
H -1.7 1.9 -0.1
H -2.3 -2.5 -1.0
H -2.0 -3.5 0.3
H 0.0 1.1 -1.5
H 2.3 0.9 -1.0
H 1.9 -0.6 -1.7
H 2.1 -0.5 0.1

Changing bonds at start, saddle and product (Å; atoms numbered as listed): O3–C4 1.41, 1.51, 3.79; C5–H17 1.10, 1.70, 3.86; O3–H17 2.66, 1.11, 0.96


CCCP(C)OC → CC/C=P/C.CO (loss of methanol)

Start (Å)
C 0.1 1.4 2.3
C 0.6 0.2 1.6
C 0.8 0.4 0.1
P -0.7 0.7 -0.8
C -0.0 0.5 -2.5
O -1.6 -0.7 -0.6
C -1.1 -2.0 -0.8
H -0.8 1.8 1.9
H -0.1 1.3 3.4
H 0.9 2.2 2.3
H 1.5 -0.2 2.1
H -0.2 -0.6 1.8
H 1.5 1.2 -0.0
H 1.3 -0.5 -0.3
H 0.5 1.4 -2.7
H 0.6 -0.4 -2.6
H -0.8 0.4 -3.2
H -0.8 -2.1 -1.9
H -1.8 -2.7 -0.6
H -0.2 -2.2 -0.2

Saddle point (Å), 63.5 kcal/mol above the start
C 0.5 2.0 2.4
C 0.2 0.5 2.1
C 0.4 0.2 0.6
P -1.0 0.4 -0.5
C -0.1 0.6 -2.1
O -0.9 -1.6 -0.6
C -0.7 -2.4 -1.7
H -0.2 2.6 1.9
H 0.4 2.2 3.5
H 1.5 2.2 2.1
H 0.9 -0.1 2.6
H -0.8 0.3 2.4
H 1.4 0.4 0.2
H -0.1 -1.2 0.1
H -0.0 1.7 -2.3
H 0.9 0.2 -2.1
H -0.7 0.2 -2.9
H -1.4 -2.1 -2.5
H -0.9 -3.5 -1.4
H 0.3 -2.3 -2.1

Product (Å), +31.4 kcal/mol from the start
C 1.2 1.7 2.5
C 0.2 0.6 1.9
C 0.2 0.7 0.4
P -1.2 1.1 -0.4
C -0.7 1.0 -2.2
O -1.7 -2.2 -1.3
C -0.3 -2.6 -1.4
H 0.8 2.7 2.3
H 1.2 1.6 3.6
H 2.2 1.5 2.1
H 0.6 -0.4 2.2
H -0.8 0.7 2.3
H 1.1 0.6 -0.1
H -1.7 -1.6 -0.5
H -1.0 1.9 -2.7
H 0.4 1.0 -2.3
H -1.1 0.2 -2.7
H -0.2 -3.2 -2.3
H 0.0 -3.2 -0.5
H 0.4 -1.8 -1.5

Changing bonds at start, saddle and product (Å; atoms numbered as listed): C3–H14 1.09, 1.57, 3.15; P4–O6 1.64, 1.98, 3.39; O6–H14 2.95, 1.15, 0.96